Reactions found by calculation (electronic energies, gas phase; products apart; ±3 kJ/mol)

O=[C:1]1C2=C(C(=S)CN2)[O:2]1>>O=[C:1]=C1NCC(=S)C1=[O:2]
broken C1–O2
Ea = 27 kJ/mol, ΔE -96 kJ/mol

O=C1OC2=C1[NH:1][CH2:2]C2=[S:3]>>O=C1O/C(=C2/[CH2:2][S:3]2)C1=[NH:1]
broken N1–C2; formed C2–S3
Ea = 116 kJ/mol, ΔE -43 kJ/mol

O=[C:1]1[O:2][C:3]2=[C:4]1NCC2=S>>O=[C:1]=[O:2].S=C1CN[C:4]#[C:3]1
broken C1–C4, O2–C3
Ea = 172 kJ/mol, ΔE 135 kJ/mol

O=C1OC2=C1N[CH2:1]C2=[S:2]>>O=C1OC2=C1N[CH:1]=C2[SH:2]
broken C1–H3; formed S2–H3
Ea = 210 kJ/mol, ΔE -45 kJ/mol

O=C1OC2=C1[NH:1]CC2=[S:2]>>O=C1OC2=C([SH:2])C[N:1]=C12
broken N1–H3; formed S2–H3
Ea = 302 kJ/mol, ΔE -14 kJ/mol